Calculated reactions and barriers (gas phase, no zero-point energy; relative to separate molecules; closed-shell steps only; from a machine-learned potential)

C/C(=C(\C=S)C=[CH2:1])[NH:2]C>>CC(/C(C=S)=C\[CH3:1])=[N:2]\C
broken N2–H3; formed C1–H3
barrier 29.7 ± 0.6 kcal/mol, ΔE = 1.3 ± 0.6 kcal/mol

CN/[C:4](C)=C(/C=[S:3])[CH:2]=[CH2:1]>>CN[C@@:4]1(C)C2=C[S:3][C@@H:2]2[CH2:1]1
formed C1–C4, C2–S3
barrier 69.0 ± 0.6 kcal/mol, ΔE = 37.1 ± 0.7 kcal/mol

C=C/[C:1](C=S)=[C:2](\NC)[CH3:3]>>C=C[C@@:1]1(C=S)[C@@H:2](NC)[CH2:3]1
broken C3–H4; formed C1–C3, C2–H4
barrier 72.0 ± 2.1 kcal/mol, ΔE = 18.6 ± 0.6 kcal/mol

C[C:2]1=[N:3]OC1Br.SCS[PH2:1]>>C[C@@H:2]1[C@H](Br)O[N:3]1[PH:1]SCS
broken P1–H4; formed P1–N3, H4–C2
barrier 36.4 ± 0.7 kcal/mol, ΔE = -25.0 ± 0.7 kcal/mol

C[C:2]1=[N:3]OC1Br.PSC[SH:1]>>C[C@:2]1([S:1]CSP)[C@H](Br)O[NH:3]1
broken S1–H4; formed S1–C2, H4–N3
barrier 39.0 ± 0.7 kcal/mol, ΔE = -12.3 ± 0.7 kcal/mol

O=[C:1]=C1C=[C:2]=CCCC1(F)Cl>>O=[C:1]1C2=C[C:2]1=CCCC2(F)Cl
formed C1–C2
barrier 57.6 ± 0.8 kcal/mol, ΔE = 50.4 ± 0.8 kcal/mol

O=[C:1]=[C:2]1C=[C:3]=C[CH2:4]CC1(F)Cl>>O=[CH:1][C@@:2]12C=[C:3]1C=[CH:4]C[C@]2(F)Cl
broken C4–H5; formed C1–H5, C2–C3
barrier 64.3 ± 0.8 kcal/mol, ΔE = 7.0 ± 0.8 kcal/mol

O=C=C1C=[C:1]=[CH:2]C[CH2:3]C1(F)Cl>>O=C=C1C=[CH:1][C@@H:2]2C[C@H:3]2[C@]1(F)Cl
broken C3–H4; formed C1–H4, C2–C3
barrier 71.6 ± 2.1 kcal/mol, ΔE = 8.1 ± 0.8 kcal/mol

O=[C:1]=C1C=C=[CH:2]CCC1(F)Cl>>O=[CH:1]C1=CC#[C:2]CCC1(F)Cl
broken C2–H3; formed C1–H3
barrier 90.0 ± 0.8 kcal/mol, ΔE = 8.0 ± 0.8 kcal/mol